Hydrogen shift, calculated reaction energy and barrier (gas phase, no zero-point energy; closed-shell steps only; from a machine-learned potential, ±0.6 kcal/mol)

reaction energy, barrier in kcal/mol
- C[Si]1(C)SCCC1=O → C[Si]1(C)[SH+]CC=C1[O-]: 58.7, 67.5
- C=C=C1OC(=C)P1 → C=[C-]C1=PC(=C)[OH+]1: 48.3, 68.9
- CSC1C(=O)NC([O-])=C1C → CS[C@H]1C([O-])=NC(=O)[C@H]1C: -13.8, 63.9
- NC1(CO)CCNC1 → NC1(CO)[CH-]C[NH2+]C1: 68.8, 74.4
- CC#CC1[C@H](C)O[C@H]1C → CC#C[C-]1[C@H](C)[OH+][C@H]1C: 78.5, 84.9